Calculated reactions and barriers (gas phase, electronic energies; products apart; machine-learned potential)

reactant: CN/N=C(\C)[C:1](C(C)=N)([NH2:2])[Cl:3]
product: CN/N=C(\C)[C:1](C(C)=N)=[NH:2].[ClH:3]
bonds: broken C1-Cl3, N2-H4; formed Cl3-H4
reaction energy: 44 ± 3 kJ/mol
barrier: 93 ± 3 kJ/mol

reactant: CC(=N)C(N)(Cl)/C(=N/[NH:2][CH3:1])[CH3:3]
product: CC(=N)C(N)(Cl)C(N=[NH:2])=[CH2:3].[CH4:1]
bonds: broken C1-N2, C3-H4; formed C1-H4
reaction energy: 95 ± 3 kJ/mol
barrier: 359 ± 3 kJ/mol

reactant: CC(=N)C(N)(Cl)/[C:2](=N/[NH:1]C)[CH3:3]
product: CC(=N)C(N)(Cl)[C:2]/N=[N:1]/C.[CH4:3]
bonds: broken N1-H4, C2-C3; formed C3-H4
reaction energy: 192 ± 3 kJ/mol
barrier: 362 ± 3 kJ/mol

reactant: CN/N=C(\C)[C:1](N)(Cl)[C:2](C)=[NH:3]
product: CN/N=C(\C)[CH:1](N)Cl.C[C:2]#[N:3]
bonds: broken C1-C2, N3-H4; formed C1-H4
reaction energy: 12 ± 3 kJ/mol
barrier: 422 ± 3 kJ/mol

reactant: CCN(O)C(N=[CH2:1])=[CH2:2]
product: CCN(O)C1=N[CH2:1][CH2:2]1
bonds: formed C1-C2
reaction energy: -15 ± 2 kJ/mol
barrier: 145 ± 2 kJ/mol

reactant: C=C(N=[CH2:1])N(CC)[OH:2]
product: C=C([N-][CH3:1])[N+](CC)=[O:2]
bonds: broken O2-H3; formed C1-H3
reaction energy: 131 ± 2 kJ/mol
barrier: 171 ± 2 kJ/mol

reactant: C=[C:2](N=[CH2:1])[N:3](O)[CH2:4]C
product: C/[CH:4]=[N:3]\O.C=[C:2]=N[CH3:1]
bonds: broken C2-N3, C4-H5; formed C1-H5
reaction energy: 57 ± 2 kJ/mol
barrier: 197 ± 2 kJ/mol

reactant: C=NC(=[CH2:1])[N:2](O)[CH2:3][CH3:4]
product: C=N/C([CH3:1])=[N:2]/O.[CH2:3]=[CH2:4]
bonds: broken N2-C3, C4-H5; formed C1-H5
reaction energy: 35 ± 2 kJ/mol
barrier: 225 ± 2 kJ/mol

reactant: C=NC(=C)[N:1]([OH:2])[CH2:3]C
product: C=NC(=C)/[N:1]=[CH:3]\C.[OH2:2]
bonds: broken N1-O2, C3-H4; formed O2-H4
reaction energy: -103 ± 2 kJ/mol
barrier: 260 ± 2 kJ/mol

reactant: SNC[C:2](OS)([CH3:1])[Cl:3]
product: SNC[C:2](OS)=[CH2:1].[ClH:3]
bonds: broken C1-H4, C2-Cl3; formed Cl3-H4
reaction energy: 98 ± 2 kJ/mol
barrier: 166 ± 2 kJ/mol

reactant: C[C:1](OS)([Cl:2])[CH2:3]NS
product: C/[C:1](OS)=[CH:3]/NS.[ClH:2]
bonds: broken C1-Cl2, C3-H4; formed Cl2-H4
reaction energy: 77 ± 2 kJ/mol
barrier: 183 ± 2 kJ/mol

reactant: CC(Cl)(CN[SH:1])[O:2][SH:3]
product: CC(Cl)(CN[S:1][SH:3])[OH:2]
bonds: broken S1-H4, O2-S3; formed S1-S3, O2-H4
reaction energy: -140 ± 2 kJ/mol
barrier: 212 ± 2 kJ/mol

reactant: SNC[C:2](Cl)([CH3:1])[O:3]S
product: SNC[C:2](Cl)=[CH2:1].S[OH:3]
bonds: broken C1-H4, C2-O3; formed O3-H4
reaction energy: 97 ± 2 kJ/mol
barrier: 276 ± 2 kJ/mol

reactant: C[C:1](Cl)([CH2:2]NS)[O:3]S
product: C/[C:1](Cl)=[CH:2]/NS.S[OH:3]
bonds: broken C1-O3, C2-H4; formed O3-H4
reaction energy: 67 ± 2 kJ/mol
barrier: 280 ± 2 kJ/mol

reactant: CC1/C(=C(/O)S[N:2](C)O)[BH:1]1
product: CC1C2=C(O)S[N+:2](C)(O)[BH-:1]21
bonds: formed B1-N2
reaction energy: -18 ± 3 kJ/mol
barrier: 82 ± 3 kJ/mol

reactant: CC1B/C1=C(\O)S[N:1]([CH3:2])[OH:3]
product: CC1B/C1=C(\O)S[N:1]=[CH2:2].[OH2:3]
bonds: broken N1-O3, C2-H4; formed O3-H4
reaction energy: -91 ± 3 kJ/mol
barrier: 222 ± 9 kJ/mol

reactant: CC1B/C1=C(\O)[S:1][N:2](C)[OH:3]
product: CC1B/C1=C(\O)[SH:1].C[N:2]=[O:3]
bonds: broken S1-N2, O3-H4; formed S1-H4
reaction energy: 64 ± 3 kJ/mol
barrier: 224 ± 9 kJ/mol